Computed reactions, easiest found (gas phase, electronic energies; reactants and products apart; closed-shell steps only)

product, reaction energy, barrier (eV)

N#CC(=S)/C=C\SF
N#C/C(=C/C=S)SF	0.16 ± 0.02	1.62 ± 0.03  ([1,5] shift of a group)
F.N#CC(=S)C=C=S	-0.11 ± 0.02	2.44 ± 0.03  (loss of hydrogen fluoride)
N#CC(=S)C(F)C=S	-0.07 ± 0.02	2.69 ± 0.09  ([1,3] shift of a group)
N#C[C@@]1(F)S[C@@H]1C=S	-0.16 ± 0.02	2.75 ± 0.09

CC(=O)CC#N.CCOCC
CCOC(C)N[C]CC(C)=O	1.10 ± 0.03	3.95 ± 0.09  (addition)
CCOCCC(=N)CC(C)=O	-0.34 ± 0.03	4.13 ± 0.03  (addition)
CCOC(C)C(=N)CC(C)=O	-0.45 ± 0.03	4.19 ± 0.04  (addition)